Isomers by computed energy, kJ/mol (electronic energies, gas phase; best shapes found; from a machine-learned potential, ±2 kJ/mol)

CCCC(Cl)C(C)=S < CCC[C@@H](Cl)[C@H]1CS1 < C=C(S)CC(Cl)CC ≈ C=C(S)C(Cl)CCC
0, 7, 14, 14